Computed reactions, easiest found (gas phase, no zero-point energy; relative to the pair in contact; machine-learned potential, ±2 kJ/mol)

reaction, barrier, reaction energy (kJ/mol)
C=C/C=C/C1CO1.[Cl-]>>C=C/C=C/C(Cl)C[O-],90,70
C=C/C=C/C1CO1.[Cl-]>>C=CC(Cl)/C=C/C[O-],157,122